Lowest calculated barriers found (gas phase, no zero-point energy; relative to separate molecules; products apart, ions in contact; closed-shell steps only)

Reactant: C=C1OCC1(OC)SCC
Product: C#CC(CO)(OC)SCC
Reaction energy: 45 ± 3 kJ/mol
Barrier: 372 ± 3 kJ/mol

* * *

Reactant: C#CNOC=O.CNCN1CO1
Product: C#CNOC(O)N(C)CN1CO1
Reaction energy: -31 ± 4 kJ/mol
Barrier: 118 ± 4 kJ/mol

Reactant: C#CNOC=O.CNCN1CO1
Product: C#CNO.CN(C=O)CN1CO1
Reaction energy: -30 ± 4 kJ/mol
Barrier: 157 ± 4 kJ/mol

* * *

Reactant: CCN(S)C(C)C
Product: C/C=[N+](\[S-])C(C)C.[H][H]
Reaction energy: 106 ± 2 kJ/mol
Barrier: 202 ± 2 kJ/mol

Reactant: CCN(S)C(C)C
Product: C[CH-][NH+](S)C(C)C
Reaction energy: 279 ± 2 kJ/mol
Barrier: 363 ± 2 kJ/mol

* * *

Reactant: CN1N=NS1.O=C=C(Br)OP
Product: CN([S-])N=N.O=C=C(Br)[O+]=P
Reaction energy: 49 ± 9 kJ/mol
Barrier: 116 ± 4 kJ/mol

Reactant: CN1N=NS1.O=C=C(Br)OP
Product: CN/N=N\[S-].O=C=C(Br)[O+]=P
Reaction energy: 69 ± 9 kJ/mol
Barrier: 148 ± 9 kJ/mol

* * *

Reactant: CC1=C=CN=C1
Product: C#[N+][CH-]C#CC
Reaction energy: -25 ± 9 kJ/mol
Barrier: 135 ± 9 kJ/mol

Reactant: CC1=C=CN=C1
Product: CC1=CN=C=C1
Reaction energy: -17 ± 9 kJ/mol
Barrier: 249 ± 9 kJ/mol

* * *

Reactant: CC1=CC(ON)N1C
Product: C/N=C(C)\C=C\ON
Reaction energy: -72 ± 2 kJ/mol
Barrier: 127 ± 3 kJ/mol

Reactant: CC1=CC(ON)N1C
Product: CC1C=CN1C.N=O
Reaction energy: 129 ± 2 kJ/mol
Barrier: 228 ± 2 kJ/mol

Reactant: CC1=CC(ON)N1C
Product: C=C1[CH-]C(ON)[NH+]1C
Reaction energy: 145 ± 2 kJ/mol
Barrier: 312 ± 2 kJ/mol

* * *

Reactant: C/C=C1/CC1Cl.C=NC1NN1
Product: C[C@H](CN=C1NN1)[C@H]1C[C@@H]1Cl
Reaction energy: -140 ± 3 kJ/mol
Barrier: 156 ± 3 kJ/mol

Reactant: C/C=C1/CC1Cl.C=NC1NN1
Product: C[C@H](CNC1NN1)C1=C[C@H]1Cl
Reaction energy: -58 ± 3 kJ/mol
Barrier: 160 ± 3 kJ/mol

* * *

Reactant: CC(=O)[C@H](F)[C@@H](O)Cl
Product: CC(=O)C(F)C=O.Cl
Reaction energy: 67 ± 2 kJ/mol
Barrier: 176 ± 2 kJ/mol

* * *

Reactant: C=C1CSNO1
Product: C=C([O-])C[S+]=N
Reaction energy: 28 ± 9 kJ/mol
Barrier: 72 ± 9 kJ/mol

* * *

Reactant: CN=C=NC(O)CC=O
Product: C=CO.CN=C=NC=O
Reaction energy: 83 ± 3 kJ/mol
Barrier: 153 ± 3 kJ/mol

Reactant: CN=C=NC(O)CC=O
Product: C=COC(=N\C)/N=C/O
Reaction energy: 16 ± 3 kJ/mol
Barrier: 175 ± 3 kJ/mol

Reactant: CN=C=NC(O)CC=O
Product: CN=C=N.O=CCC=O
Reaction energy: 67 ± 3 kJ/mol
Barrier: 223 ± 3 kJ/mol

Reactant: CN=C=NC(O)CC=O
Product: CN=C=N[C@H]1C[C@@H](O)O1
Reaction energy: 51 ± 3 kJ/mol
Barrier: 229 ± 3 kJ/mol

Reactant: CN=C=NC(O)CC=O
Product: CN=C=NC(O)/C=C\O
Reaction energy: 49 ± 3 kJ/mol
Barrier: 313 ± 3 kJ/mol

* * *

Reactant: CC(P)(CN)CC1CNC1
Product: C=CCC(C)(P)CN.C=N
Reaction energy: 55 ± 3 kJ/mol
Barrier: 240 ± 9 kJ/mol

Reactant: CC(P)(CN)CC1CNC1
Product: CC(=P)CN.CC1CNC1
Reaction energy: 79 ± 3 kJ/mol
Barrier: 366 ± 9 kJ/mol

Reactant: CC(P)(CN)CC1CNC1
Product: C=N.CC(P)CC1CNC1
Reaction energy: 97 ± 3 kJ/mol
Barrier: 429 ± 3 kJ/mol

* * *

Reactant: CC1[C-]2[S+]3OC23N1N.NNC#CCl
Product: C[C@H]1N(N)[C@H]2OS[C@@]12C(Cl)=C=NN
Reaction energy: -342 ± 4 kJ/mol
Barrier: 34 ± 4 kJ/mol